Loss of carbon dioxide: 6 computed examples (electronic energies, gas phase; products apart; closed-shell steps only; ±0.8 kcal/mol)

reaction energy in kcal/mol
O=C(O)Cc1ccnc(S)n1 → C=C1C=CN=C(S)N1.O=C=O: 12.1
COc1ccnc(CC(=O)O)n1 → C=C1N=CC=C(OC)N1.O=C=O: 23.4
CS(=O)c1ccnc(C(=O)O)n1 → CS(=O)c1ccncn1.O=C=O: -9.3
C#CCc1nccc(CC(=O)O)n1 → C#CCc1nccc(C)n1.O=C=O: -6.9
O=C(O)Cc1ccnc(C(F)F)n1 → Cc1ccnc(C(F)F)n1.O=C=O: -7.3
COCc1ccnc(C(=O)O)n1 → COCc1ccncn1.O=C=O: -6.0